Computed reactions, easiest found (gas phase, electronic energies; reactants and products apart; closed-shell steps only)

Cl.NC(=O)CCBr
  NC(O)(Cl)CCBr   barrier 15.8 ± 0.5 kcal/mol, reaction energy 4.1 ± 0.5 kcal/mol

---

Br[C@@H](CC1CCC1)[C@H]1CO1
  O=CCC(Br)CC1CCC1   barrier 61.3 ± 2.1 kcal/mol, reaction energy -20.1 ± 0.7 kcal/mol
  CC(=O)C(Br)CC1CCC1   barrier 62.5 ± 2.1 kcal/mol, reaction energy -26.6 ± 0.7 kcal/mol
  OC/C=C(\Br)CC1CCC1   barrier 65.8 ± 0.7 kcal/mol, reaction energy -9.5 ± 0.7 kcal/mol

---

C[Si](C)(C)CC(Br)C(F)F
  Br.C[Si](C)(C)/C=C/C(F)F   barrier 56.7 ± 0.7 kcal/mol, reaction energy 21.4 ± 0.7 kcal/mol
  Br.C[Si](C)(C)/C=C\C(F)F   barrier 57.9 ± 0.7 kcal/mol, reaction energy 22.5 ± 0.7 kcal/mol
  C[Si](C)(C)C[C@@H](F)[C@H](F)Br   barrier 59.4 ± 0.7 kcal/mol, reaction energy 6.9 ± 0.7 kcal/mol
  Br.C[Si](C)(C)CC=C(F)F   barrier 60.8 ± 0.7 kcal/mol, reaction energy 24.0 ± 0.7 kcal/mol
  C[Si](C)(C)C/C(Br)=C\F.F   barrier 71.4 ± 0.7 kcal/mol, reaction energy 20.4 ± 0.7 kcal/mol
  C[Si](C)(C)C/C(Br)=C/F.F   barrier 72.2 ± 0.7 kcal/mol, reaction energy 21.4 ± 0.7 kcal/mol
  C=[Si](C)C.CC(Br)C(F)F   barrier 93.6 ± 0.7 kcal/mol, reaction energy 52.1 ± 0.7 kcal/mol
  C[Si](C)(C)C[C@@H](F)[C@@H](F)Br   barrier 104.9 ± 0.7 kcal/mol, reaction energy 6.6 ± 0.7 kcal/mol

---

FC(F)(F)CC(Cl)Br
  Br.FC(F)(F)/C=C\Cl   barrier 59.1 ± 0.6 kcal/mol, reaction energy 21.5 ± 0.6 kcal/mol
  Cl.FC(F)(F)/C=C/Br   barrier 63.1 ± 0.6 kcal/mol, reaction energy 17.8 ± 0.6 kcal/mol
  Cl.FC(F)(F)/C=C\Br   barrier 64.2 ± 0.6 kcal/mol, reaction energy 20.4 ± 0.6 kcal/mol
  F.FC(F)=CC(Cl)Br   barrier 75.4 ± 0.6 kcal/mol, reaction energy 30.2 ± 0.6 kcal/mol
  FC(F)(F)C(Br)CCl   barrier 86.0 ± 0.6 kcal/mol, reaction energy 0.4 ± 0.6 kcal/mol
  FCC(F)(F)C(Cl)Br   barrier 113.1 ± 0.6 kcal/mol, reaction energy 16.9 ± 0.6 kcal/mol

---

CS[C@@]1(S)[C@H](C)[C@@H]1Cl
  C[SH+]C1([S-])C(C)C1Cl   barrier 43.2 ± 0.6 kcal/mol, reaction energy 37.7 ± 0.6 kcal/mol
  CCC(Cl)C(=S)SC   barrier 58.7 ± 0.6 kcal/mol, reaction energy -19.5 ± 0.6 kcal/mol
  CSC(=S)C(C)CCl   barrier 58.9 ± 0.6 kcal/mol, reaction energy -20.0 ± 0.6 kcal/mol

---

C/C=C1\SCSC1C
  C[C@@H]1CS[C@H](C)C1=S   barrier 60.4 ± 2.1 kcal/mol, reaction energy -2.6 ± 0.6 kcal/mol
  C=CC(=S)C(C)SC   barrier 69.6 ± 0.6 kcal/mol, reaction energy 16.1 ± 0.6 kcal/mol
  C/C=C(/CC)SC=S   barrier 70.0 ± 2.1 kcal/mol, reaction energy 12.4 ± 0.6 kcal/mol
  C=C/C(=C\C)SCS   barrier 70.9 ± 0.7 kcal/mol, reaction energy 20.5 ± 0.6 kcal/mol
  C/C=C(\CC)SC=S   barrier 71.0 ± 2.1 kcal/mol, reaction energy 14.7 ± 0.6 kcal/mol
  C=S.C[C@@H]1C(=S)[C@@H]1C   barrier 72.2 ± 0.6 kcal/mol, reaction energy 61.6 ± 0.6 kcal/mol
  C=S.C[C@@H]1C(=S)[C@H]1C   barrier 76.9 ± 0.7 kcal/mol, reaction energy 61.0 ± 0.6 kcal/mol
  C/C=C/C(C)SC=S   barrier 79.1 ± 0.6 kcal/mol, reaction energy 11.9 ± 0.6 kcal/mol
  CC=C=C(C)SCS   barrier 84.9 ± 0.6 kcal/mol, reaction energy 31.0 ± 0.6 kcal/mol
  CC1=CC(C)SCS1   barrier 108.3 ± 0.6 kcal/mol, reaction energy 0.0 ± 0.6 kcal/mol

---

COCC(Br)Cc1cccs1
  C=C1CC=CS1.CO/C=C/Br   barrier 72.8 ± 0.8 kcal/mol, reaction energy 45.7 ± 0.8 kcal/mol
  C=C1CC=CS1.CO/C=C\Br   barrier 75.9 ± 0.8 kcal/mol, reaction energy 46.5 ± 0.8 kcal/mol
  C.O=CC(Br)Cc1cccs1   barrier 90.9 ± 2.1 kcal/mol, reaction energy 1.4 ± 0.8 kcal/mol
  C[C@@]1(C[C@@H](Br)C[O-])C=CC=[S+]1   barrier 97.2 ± 0.8 kcal/mol, reaction energy 68.0 ± 2.1 kcal/mol
  COCC(Br)C=C=C/C=C\S   barrier 97.7 ± 0.8 kcal/mol, reaction energy 49.3 ± 0.8 kcal/mol
  COCC(Br)CC=C=CC=S   barrier 104.5 ± 0.8 kcal/mol, reaction energy 50.4 ± 0.8 kcal/mol

---

C=C1C[C@@H](N)C[C@H]1PF
  C[C@]12C[C@@H](N)C[C@H]1P2F   barrier 47.5 ± 0.7 kcal/mol, reaction energy -3.9 ± 0.6 kcal/mol
  N[C@@H]1C[C@H]2CP(F)[C@@H]2C1   barrier 52.9 ± 0.7 kcal/mol, reaction energy 5.2 ± 0.6 kcal/mol
  C=C(C)C(CC=N)PF   barrier 58.3 ± 0.7 kcal/mol, reaction energy 13.8 ± 0.6 kcal/mol
  C=C1C=CCC1PF.N   barrier 61.6 ± 0.7 kcal/mol, reaction energy 9.3 ± 0.6 kcal/mol
  C=C1CC=CC1PF.N   barrier 70.3 ± 0.6 kcal/mol, reaction energy 13.7 ± 0.6 kcal/mol